Computed reactions and their energies (gas phase, electronic energies; reactants and products apart; closed-shell steps only; machine-learned potential, ±0.03 eV)

**CC=C=C(NC)[C@@H](C)[C@@H](C)O**
  C/C=C/C(=C\C)NC.CC=O   energy change 0.01 eV
  C/C=[C-]\C([NH2+]C)=C(/C)C(C)O   energy change 2.18 eV
  CC=C=C(CC)NC.CC=O   energy change 0.67 eV
  C.CC=C=C(NC)/C(C)=C/O   energy change 0.73 eV


**Nc1ccsc1.O=C1OCSO1**
  O=C(Nc1ccsc1)OSCO   energy change -0.94 eV
  OC1(Nc2ccsc2)OCSO1   energy change -0.08 eV
  NC1=C[C@@H]([C@@H]2OC(=O)OS2)SC1   energy change -0.55 eV


**CNC1(C)OC=C1O**
  CN/C(C)=C(\O)C=O   energy change -1.56 eV
  CN[C@@]1(C)O[C@@H]1C=O   energy change -0.50 eV


**C=C[C@@H]1CN=C(C)[C@@H]1[SiH2]CO**
  C=C[C@@H]1CN=C(C)[C@@H]1[SiH]=C.O   energy change 1.07 eV
  C/C(=C\[SiH2]CO)N1CC=CC1   energy change 0.27 eV
  C=N[C@]1(C)CC=C[C@H]1[SiH2]CO   energy change 0.38 eV
  CC1=NC[C@H]2CCOC[SiH2][C@@H]12   energy change -0.50 eV
  C=CC1C/N=C(/C)OC[SiH2]C1   energy change 0.15 eV
  C=C=NCC(C=C)C[SiH2]CO   energy change 1.37 eV